Loss of ethane, calculated (gas phase, electronic energies; products apart; closed-shell steps only; machine-learned potential)

reaction energy, barrier in kcal/mol
CC[C@](N)(NC)[C@H]1C[C@H]1S>>CC.CNC(=N)[C@H]1C[C@H]1S  4.1 ± 0.7  90.5 ± 0.7
CC[C@](C)(O)[C@H](N)C=O>>CC.CC(=O)C(N)C=O  11.2 ± 0.6  86.0 ± 0.6
CC[Si](O)(S)CNC>>CC.CNC[Si](O)=S  20.3 ± 0.6  51.8 ± 0.6
B[C@H](CC)[C@@](N)(C=N)CC>>BC(CC)C(=N)C=N.CC  14.3 ± 0.7  99.9 ± 0.7
CCC(O)(NC)PN>>C/N=C(\O)PN.CC  9.5 ± 0.6  97.7 ± 0.6
CCC(O)(NC)PN>>CC.CNC(=O)PN  -6.8 ± 0.6  75.1 ± 0.6
C=CB(C)C(O)CC>>C=CB(C)C=O.CC  17.5 ± 0.6  92.0 ± 0.6
CC[Si](O)(S)CNC>>CC.CNC[Si](=O)S  38.6 ± 0.6  66.0 ± 0.6
CCC(O)=C=C(O)O>>CC.O=C(O)C#CO  10.8 ± 0.3  70.9 ± 0.3
CCS/C=N\C=O>>CC.O=C=NC=S  5.5 ± 0.5  66.5 ± 0.5
CCC(N)(S)OCC(C)=N>>CC.CC(=N)COC(N)=S  -1.7 ± 0.7  76.6 ± 0.7